Isomers, calculated energies in kcal/mol (electronic energies, gas phase; best shapes found; from a machine-learned potential, ±0.6 kcal/mol)

isomer,energy
CC(CF)NCC=O,0.0
C[C@@H](CF)N1C[C@@H]1O,15.1
[CH2-]/[N+](=C\O)C(C)CF,39.6
CC([CH-]F)[NH+]1CC1O,93.4

---

isomer,energy
C=C1SCNOC1(S)ON,0.0
C=NOC(S)(ON)C(C)=S,3.9
C/C(SCN=O)=C(\S)ON,14.2